Calculated barriers for different R in [R]C1=CCC1 with hydrogen cyanide (addition) (electronic energies, gas phase; relative to separate molecules; lowest routes found; machine-learned potential, ±3 kJ/mol)

R = dihydroxyboryl: C#N.OB(O)C1=CCC1 → N=CC1CC=C1B(O)O

| R | barrier (kJ/mol) | reaction energy (kJ/mol) |
|---|---|---|
| carboxymethyl | 150 | -45 |
| dimethylphosphino | 145 | -45 |
| fluoro | 155 | -35 |
| 2-furyl | 137 | -49 |
| methyl | 149 | -45 |
| propargyl | 154 | -41 |
| mercapto | 142 | -44 |
| 2-thienyl | 141 | -46 |
| cyclobutyl | 150 | -46 |
| 2-oxopropyl | 153 | -47 |
| chloro | 152 | -38 |
| acetoxy | 147 | -41 |
| methoxy | 144 | -39 |
| hydroxy | 143 | -48 |
| dihydroxyboryl | 152 | -73 |
| 2-hydroxyethyl | 156 | -47 |